Lowest calculated barriers found (electronic energies, gas phase; products apart; closed-shell steps only)

CS(=O)/C=C/CF
- [CH2-][S+](O)/C=C/CF: barrier 213 ± 2 kJ/mol, energy change 131 ± 2 kJ/mol
- C[S+](O)/[C-]=C/CF: barrier 214 ± 2 kJ/mol, energy change 161 ± 2 kJ/mol
- C[S+](O)/C=C/[CH-]F: barrier 263 ± 2 kJ/mol, energy change 94 ± 2 kJ/mol
- C=S(=O)=CCCF: barrier 313 ± 2 kJ/mol, energy change 187 ± 2 kJ/mol

COCC(C)CN
- C=C(C)COC.N: barrier 288 ± 2 kJ/mol, energy change 54 ± 2 kJ/mol
- C=O.CC(C)CN: barrier 369 ± 9 kJ/mol, energy change 37 ± 2 kJ/mol
- CCC(CN)OC: barrier 436 ± 2 kJ/mol, energy change -2 ± 2 kJ/mol
- C=N.CCCOC: barrier 443 ± 2 kJ/mol, energy change 93 ± 2 kJ/mol
- CCC(N)COC: barrier 502 ± 2 kJ/mol, energy change -10 ± 2 kJ/mol
- COCCC(C)N: barrier 505 ± 2 kJ/mol, energy change -6 ± 2 kJ/mol

COCC(CN)CN(C)C
- C=C(COC)CN(C)C.N: barrier 305 ± 3 kJ/mol, energy change 54 ± 3 kJ/mol
- C=N.COCCCN(C)C: barrier 442 ± 3 kJ/mol, energy change 95 ± 3 kJ/mol

BC#CC(O)(CC)N=C
- BC#C/C(O)=N\C.C=C: barrier 214 ± 3 kJ/mol, energy change 65 ± 3 kJ/mol
- BC#C.C=NC(=O)CC: barrier 254 ± 3 kJ/mol, energy change 35 ± 3 kJ/mol
- BC=C=C(O)N=C.C=C: barrier 264 ± 3 kJ/mol, energy change 136 ± 3 kJ/mol
- B/C=C1/OC1(CC)N=C: barrier 310 ± 3 kJ/mol, energy change -2 ± 3 kJ/mol
- BC1=CCCC1(O)N=C: barrier 324 ± 3 kJ/mol, energy change -108 ± 3 kJ/mol
- BC#CC(=O)N=C.CC: barrier 364 ± 3 kJ/mol, energy change 42 ± 3 kJ/mol